Easiest reactions found, calculated (gas phase, no zero-point energy; products apart; closed-shell steps only; from a machine-learned potential)

# CC(C)CCC(O)[SiH3]
- CC(C)CCC[SiH2]O: activation energy 2.32 ± 0.02 eV, energy change -1.97 ± 0.02 eV
- CC(C)CCC1O[SiH2]1.[H][H]: activation energy 2.70 ± 0.02 eV, energy change 0.90 ± 0.02 eV
- CC(C)C/C=C/[SiH3].O: activation energy 2.88 ± 0.02 eV, energy change 0.23 ± 0.02 eV
- CCC(C)C.O=C[SiH3]: activation energy 3.96 ± 0.03 eV, energy change 0.80 ± 0.02 eV

---

# CNOCCOC
- C=N.COCCO: activation energy 2.52 ± 0.02 eV, energy change -0.83 ± 0.02 eV

---

# NC/C(O)=C/CCl
- C=CC(=O)CN.Cl: activation energy 1.02 ± 0.02 eV, energy change 0.47 ± 0.02 eV
- NCC(=O)/C=C\Cl.[H][H]: activation energy 3.12 ± 0.02 eV, energy change 1.39 ± 0.02 eV
- OC1(CCCl)CN1: activation energy 3.36 ± 0.02 eV, energy change 0.55 ± 0.02 eV

---

# O=C1CC(O)(Cl)C1
- Cl.O=C1CC(=O)C1: activation energy 1.68 ± 0.02 eV, energy change 0.41 ± 0.02 eV
- C=C(O)CC(=O)Cl: activation energy 1.79 ± 0.02 eV, energy change -0.41 ± 0.02 eV
- Cl.O=C1C=C(O)C1: activation energy 1.93 ± 0.02 eV, energy change 0.61 ± 0.02 eV
- C=C(O)Cl.C=C=O: activation energy 2.10 ± 0.02 eV, energy change 1.08 ± 0.02 eV
- O.O=C1C=C(Cl)C1: activation energy 2.88 ± 0.02 eV, energy change 0.73 ± 0.02 eV

---

# C=CC/C=C(/O)CC1CC1
- C[C@@H]1C[C@H]1C(=O)CC1CC1: activation energy 2.46 ± 0.02 eV, energy change -0.46 ± 0.02 eV
- OC1(CC2CC2)CC=CC1: activation energy 3.08 ± 0.02 eV, energy change -0.74 ± 0.02 eV
- C#C.C=CC(O)CC1CC1: activation energy 3.33 ± 0.02 eV, energy change 1.86 ± 0.02 eV
- C/C=C/C=C(/O)CC1CC1: activation energy 3.37 ± 0.02 eV, energy change -0.31 ± 0.02 eV
- C=CCC=C=CC1CC1.O: activation energy 3.65 ± 0.02 eV, energy change 1.18 ± 0.02 eV
- C=CCC=C=O.CC1CC1: activation energy 3.97 ± 0.02 eV, energy change 0.76 ± 0.02 eV
- C=C.C=CC(=O)CC1CC1: activation energy 4.04 ± 0.02 eV, energy change 0.61 ± 0.02 eV
- OC1(CC2CC2)C=CCC1: activation energy 4.74 ± 0.09 eV, energy change -0.72 ± 0.02 eV

---

# O/C(=C\S)C[SiH3]
- O=C(C[SiH3])CS: activation energy 1.66 ± 0.02 eV, energy change -0.27 ± 0.02 eV
- O=C(C=S)C[SiH3].[H][H]: activation energy 2.70 ± 0.02 eV, energy change 1.38 ± 0.02 eV
- C=C(O)C=S.[SiH4]: activation energy 3.12 ± 0.02 eV, energy change 1.19 ± 0.02 eV

---

# CC=C=C=NC(C)(Cl)COC
- C/C=C/C#N.C=C(Cl)COC: activation energy 1.62 ± 0.03 eV, energy change -0.62 ± 0.03 eV
- CC=C=C=N/C(C)=C/OC.Cl: activation energy 1.82 ± 0.03 eV, energy change 0.56 ± 0.03 eV
- C=C(COC)N=C=C=CC.Cl: activation energy 1.86 ± 0.03 eV, energy change 0.83 ± 0.03 eV
- C=C(Cl)COC.CC=C=C=N: activation energy 3.18 ± 0.03 eV, energy change 1.11 ± 0.03 eV
- COCC(C)(Cl)N[C]C1=CC1: activation energy 3.57 ± 0.04 eV, energy change 1.96 ± 0.03 eV

---

# O=C(O)C1OCCS1
- OC(O)=COCC=S: activation energy 2.91 ± 0.02 eV, energy change 1.93 ± 0.03 eV
- OC(O)=C1OCCS1: activation energy 3.26 ± 0.02 eV, energy change 1.12 ± 0.02 eV
- C1CSCO1.O=C=O: activation energy 3.35 ± 0.02 eV, energy change -0.23 ± 0.02 eV
- C=CSC(O)C(=O)O: activation energy 3.37 ± 0.03 eV, energy change 0.43 ± 0.02 eV
- C=COC(S)C(=O)O: activation energy 3.47 ± 0.09 eV, energy change 0.89 ± 0.02 eV
- O.O=C=C1OCCS1: activation energy 3.60 ± 0.02 eV, energy change 2.13 ± 0.02 eV
- C=CO.O=C(O)C=S: activation energy 3.70 ± 0.02 eV, energy change 1.44 ± 0.03 eV
- O=C1OCCSC1O: activation energy 4.35 ± 0.02 eV, energy change 0.21 ± 0.02 eV

---

# CS/C=C(/C)O
- C.CC(=O)C=S: activation energy 2.74 ± 0.02 eV, energy change 0.67 ± 0.02 eV
- C=C=CSC.O: activation energy 3.76 ± 0.02 eV, energy change 1.50 ± 0.02 eV
- C.CSC=C=O: activation energy 4.13 ± 0.02 eV, energy change 0.88 ± 0.02 eV

---

# C[C@@H]1CS[C@@]1(N)CN
- CC(CS)C(=N)CN: activation energy 1.45 ± 0.03 eV, energy change 0.05 ± 0.02 eV
- CC(CS)/C(N)=C\N: activation energy 1.48 ± 0.03 eV, energy change 0.17 ± 0.02 eV
- C[C@@H]1C[NH2+]C[C@]1(N)[S-]: activation energy 2.51 ± 0.02 eV, energy change 0.53 ± 0.02 eV
- C=CC.NCC(N)=S: activation energy 2.53 ± 0.03 eV, energy change 0.42 ± 0.02 eV

---

# C[C@@H]1[C@H](C)N2C[C@@]12N
- C[C@@H]1[C@H](C)N=C[C@@H]1N: activation energy 1.53 ± 0.02 eV, energy change -1.32 ± 0.02 eV
- C/C=C(\N)C/N=C/C: activation energy 1.81 ± 0.02 eV, energy change -0.88 ± 0.02 eV
- C[C@@H]1NCC(=N)[C@@H]1C: activation energy 2.52 ± 0.03 eV, energy change -1.32 ± 0.02 eV
- CC1C(C)C2(N)[CH-][NH+]12: activation energy 2.63 ± 0.02 eV, energy change 1.88 ± 0.02 eV

---

# C[Si](C)(C)C/C(O)=C/CC(=O)O
- C[Si](C)(C)CC1=CCC(=O)O1.O: activation energy 2.13 ± 0.04 eV, energy change 0.41 ± 0.04 eV
- C[Si](C)(C)C=C=CCC(=O)O.O: activation energy 3.34 ± 0.04 eV, energy change 1.33 ± 0.04 eV
- C/C=C(\O)C[Si](C)(C)C.O=C=O: activation energy 3.36 ± 0.04 eV, energy change -0.07 ± 0.04 eV
- C/C(=C/CC(=O)O)O[Si](C)(C)C: activation energy 3.39 ± 0.04 eV, energy change -0.95 ± 0.04 eV
- C[Si](C)(C)C/C(O)=C/C=C(O)O: activation energy 3.46 ± 0.04 eV, energy change 0.94 ± 0.04 eV